Calculated barriers for different R in [R]CC(=O)O with furan (addition) (gas phase, no zero-point energy; relative to separate molecules; lowest routes found; from a machine-learned potential)

R = bromo: O=C(O)CBr.c1ccoc1 → O=C(CBr)OC1C=COC1

barrier, reaction energy (kJ/mol)
dihydroxyboryl: 146 ± 4, +8 ± 4
bromo: 150 ± 3, +4 ± 3
methoxymethyl: 165 ± 2, +8 ± 2
H: 168 ± 2, +8 ± 2
2-oxopropyl: 172 ± 2, +8 ± 2
dimethylamino: 172 ± 4, +15 ± 4
2-hydroxyethyl: 173 ± 2, +7 ± 2